Partners for CSCC(=O)OC(C)=O: lowest calculated barriers found (gas phase, electronic energies; relative to separate molecules; closed-shell steps only; from a machine-learned potential, ±0.8 kcal/mol)

| partner | products | barrier (kcal/mol) | reaction energy (kcal/mol) |
|---|---|---|---|
| dimethylborane | CSCC(=O)OC(C)OB(C)C | 8.7 | -49.6 |
| hydroxyborane | CSCC(=O)OC(C)OBO | 16.0 | -49.0 |
| diazomethane | CSCC1(OC(C)=O)N=NCO1 | 19.7 | -19.2 |
| hydroxylamine | CSCC(O)(NO)OC(C)=O | 29.6 | -12.2 |
| phosphaethene | C=C(OPC)OC(=O)CSC | 29.6 | -13.6 |
| imidazole | CS/C=C(/OC(C)=O)OC1CN=CN1 | 41.8 | 18.4 |
| furan | CS/C=C(\OC(C)=O)OC1C=COC1 | 42.3 | 19.0 |
| N,N-dimethylvinylamine | CSCC(CC(=O)OC(C)=O)N(C)C | 56.6 | -20.9 |
| phosphine | CSCC(=O)OC(C)(O)P | 57.8 | -5.8 |
| 1-methoxybutadiene | COC/C=C\CCC(=O)OC(=O)CSC | 62.5 | -12.4 |